Calculated reactions, lowest barriers found (electronic energies, gas phase; products apart; closed-shell steps only; from a machine-learned potential)

product, reaction energy, barrier (kcal/mol)

**CCCC(=C=N)N(C)O**
CCC/C(C#N)=N\C.O	-49.1 ± 0.7	40.0 ± 0.6
CCCC(C#[NH+])N(C)[O-]	19.3 ± 2.1	64.8 ± 0.7
CCC/C(=N\O)C(C)=N	-35.2 ± 0.6	68.3 ± 0.7

**CS/N=C(/ON)C(N)=O**
CS/N=C(/ON)C(=N)O	15.0 ± 0.6	50.0 ± 0.6
C=S.N=C(ON)C(N)=O	15.4 ± 0.6	64.1 ± 0.7
CSN=C=C(N)O.N=O	76.5 ± 0.6	84.0 ± 0.7
CS/N=C/ON.N=C=O	18.4 ± 0.6	85.1 ± 0.6

**CC(C)C/C=C(\F)Cl**
C=CC.C=CC(F)Cl	25.0 ± 0.6	62.8 ± 0.6
CC(C)CC#CF.Cl	44.9 ± 0.6	84.7 ± 0.6
CC1CC=C(Cl)C1.F	-6.7 ± 0.6	93.1 ± 0.6
CC(C)C/C(F)=C/Cl	-1.9 ± 0.6	113.3 ± 0.6